Isomers by computed energy, eV (gas phase, no zero-point energy; best shapes found; ±0.03 eV)

isomer,energy
CCC(=O)SCCF,0.00
CCC(=S)OCCF,0.57
C/C=C(\S)OCCF,1.28
C/C=C(/S)OCCF,1.28

isomer,energy
C=C([SiH3])C#CCC(=C)C,0.00
C=C(C)C=C=C=C(C)[SiH3],0.05
CC([SiH3])=C=C1C=C(C)C1,0.18
CC([SiH3])=C=C1C[C@@H]2C[C@H]12,0.61
C=C(C)CC#CC(C)=[SiH2],0.71

isomer,energy
S=C(COc1ccccc1)OCBr,0.00
C=C(OCBr)SC1C=CC=CC1=O,0.90
BrCO[C@@]12COC3=C[C@@H](C=C[C@@H]31)S2,1.84

isomer,energy
COCOC(=S)CNC(C)=O,0.00
C=C(O)NCC(=S)OCOC,1.20
COCO/C([S-])=C/[NH+]=C(/C)O,1.24